Isomers, calculated energies in eV (electronic energies, gas phase; best shapes found; machine-learned potential)

isomer,energy
NSC1CN=NS1,0.00
NC1CN=NSS1,0.01 ± 0.02
NSC/C=N\N=S,1.33 ± 0.02
N=[S+]C1CN[N-]S1,1.71 ± 0.09
NSC1C=NN=[SH]1,1.92 ± 0.02

isomer,energy
BOC(C)COC,0.00
BOCCCOC,0.15 ± 0.02
[BH3-][O+]1CC(OC)C1,2.54 ± 0.02
[BH3-][O+](C=C)COC,2.59 ± 0.02
[BH3-][O+]1CC1COC,2.72 ± 0.02

isomer,energy
CC(N)C(=O)/C=C1\CS1,0.00
CC(N)C(=O)C#CCS,0.57 ± 0.03
C/C(N)=C(\O)C#CCS,0.72 ± 0.03
CC(N)C(O)=C=C1CS1,1.11 ± 0.03
CC(N)C(O)=C=C=CS,1.16 ± 0.03
C[C@H]1N[C@]1(O)C#CCS,1.48 ± 0.03

isomer,energy
N=CC=S,0.00
[C-]#[N+]CS,0.33 ± 0.01
SC1C=N1,1.11 ± 0.01
N=C[C]S,1.99 ± 0.01
SN1C=C1,2.93 ± 0.01

isomer,energy
CP(C)CC#N,0.00
[C-]#[N+]CP(C)C,1.06 ± 0.02
CP(C)C1C=N1,2.06 ± 0.02
CP(C)N1C=C1,3.43 ± 0.02

isomer,energy
FC=C=C1CC=NC1,0.00
C=NCC(=C)C#CF,1.57 ± 0.02
CC1(C#CF)CC=N1,1.58 ± 0.02
CCC1(C#CF)C=N1,2.19 ± 0.02
FC#CC12CCN1C2,2.29 ± 0.02
FC1=C=C2CCN1C2,3.12 ± 0.02